Calculated reaction path (gas phase, electronic energies; ±0.6 kcal/mol)

C[C@]12C[C@H]1N[C@@H](O)C2=O → C[C@]1(C(=O)C=O)C[C@H]1N

Start (Å)
C -0.99 -0.27 1.99
C -0.34 -0.24 0.64
C 0.62 -1.34 0.19
C 1.12 0.05 0.35
N 1.26 0.81 -0.90
C -0.03 0.80 -1.56
O -0.09 -0.17 -2.58
C -1.06 0.40 -0.49
O -2.24 0.67 -0.53
H -0.32 -0.72 2.73
H -1.25 0.73 2.33
H -1.90 -0.86 1.96
H 0.87 -2.05 0.97
H 0.52 -1.74 -0.80
H 1.82 0.30 1.13
H 1.52 1.76 -0.67
H -0.26 1.79 -1.95
H 0.74 -0.11 -3.06

Saddle point (Å), 39.8 kcal/mol above the start
C -0.89 -0.26 1.99
C -0.36 -0.23 0.59
C 0.52 -1.35 0.06
C 1.09 0.02 0.22
N 1.16 0.79 -1.03
C -0.25 0.90 -1.63
O -0.07 0.02 -2.64
C -1.16 0.46 -0.47
O -2.34 0.70 -0.40
H -0.18 -0.73 2.66
H -1.10 0.75 2.35
H -1.82 -0.82 2.02
H 0.81 -2.09 0.79
H 0.34 -1.70 -0.95
H 1.84 0.23 0.96
H 1.68 1.65 -0.93
H -0.47 1.95 -1.90
H 1.18 0.14 -2.04

Product (Å), +6.1 kcal/mol from the start
C -0.88 -0.32 1.86
C -0.35 -0.19 0.46
C 0.52 -1.30 -0.11
C 1.16 -0.01 0.27
N 1.59 0.85 -0.80
C -0.93 0.65 -1.97
O -0.92 -0.34 -2.66
C -1.18 0.61 -0.46
O -2.11 1.29 -0.08
H -0.14 -0.81 2.50
H -1.10 0.66 2.28
H -1.79 -0.91 1.87
H 0.67 -2.15 0.53
H 0.42 -1.51 -1.16
H 1.72 0.00 1.20
H 1.82 1.77 -0.45
H -0.92 1.67 -2.38
H 2.41 0.48 -1.25

Bond lengths, start to saddle to product (Å; atoms in order): N5–C6 1.45, 1.54, 2.79; O7–H18 0.96, 1.40, 3.71; N5–H18 2.41, 1.20, 1.01